Isomers, calculated energies in kcal/mol (gas phase, electronic energies; best shapes found; ±0.6 kcal/mol)

| isomer | energy |
|---|---|
| C[C@H]1CN=C[C@H]1CC(=O)O | 0.0 |
| C=CCC(C=N)CC(=O)O | 15.9 |
| C=CC/N=C/CCC(=O)O | 20.2 |
| C=CCN/C=C/CC(=O)O | 23.6 |
| C=CCN[C@H]1C[C@@H]1C(=O)O | 31.4 |

| isomer | energy |
|---|---|
| NC(=O)C(O)SC=O | 0.0 |
| N=C(O)C(O)SC=O | 14.5 |
| OC1=N[C@H](O)S[C@H]1O | 16.3 |
| N=C1O[C@H](O)S[C@@H]1O | 22.5 |
| N=C(OC=O)C(O)S | 22.9 |
| O/C=C(\O)NOC=S | 72.9 |

| isomer | energy |
|---|---|
| CNC1(CO)OCCS1 | 0.0 |
| CN[C@H]1SCCO[C@@H]1O | 1.0 |
| CN/C(=C\O)SCCO | 10.5 |

| isomer | energy |
|---|---|
| CC(=O)N1CSCN1 | 0.0 |
| C=NN(CS)C(C)=O | 7.7 |
| [CH]NN(CS)C(C)=O | 50.8 |
| C=N[NH+](C[S-])C(C)=O | 54.1 |